CC(=O)OC(=O)CF with 6 partners: lowest computed barriers found (gas phase, no zero-point energy; reactants and products apart; closed-shell steps only; from a machine-learned potential, ±0.8 kcal/mol)

| partner | products | barrier (kcal/mol) | reaction energy (kcal/mol) |
|---|---|---|---|
| 1-methoxybutadiene | CO[C@H]1C=CC[C@](CF)(OC(C)=O)O1 | 16.0 | -23.6 |
| N,N-dimethylvinylamine | C=C(OC(=O)CF)OC(C)N(C)C | 29.1 | 3.3 |
| methyl vinyl ether | COC(C)O/C(=C/F)OC(C)=O | 32.7 | -0.6 |
| water | CC(=O)OC(O)(O)CF | 33.9 | -12.2 |
| silane | CC(=O)O[SiH3].O=CCF | 36.8 | -26.4 |
| hydrazine | C.NNC(=O)OC(=O)CF | 71.4 | -13.6 |